Calculated reactions and barriers (gas phase, electronic energies; products apart; from a machine-learned potential)

reactant: C=C(CCC)[CH:1](C#[C:2]F)[S:3][CH3:4]
product: C=C(CCC)[CH:1]=C=[CH:2]F.[S:3]=[CH2:4]
bonds: broken C1–S3, C4–H5; formed C2–H5
barrier: 149 ± 3 kJ/mol
reaction energy: 36 ± 3 kJ/mol

reactant: CCC[C:2](C(SC)[C:3]#[C:4]F)=[CH2:1]
product: CCC[C@@:2]12[C@@H](SC)[C:3]1=[C:4](F)[CH2:1]2
bonds: formed C1–C4, C2–C3
barrier: 231 ± 9 kJ/mol
reaction energy: 83 ± 3 kJ/mol

reactant: C=C(C[CH2:1]C)C(SC)[C:2]#[C:3]F
product: C=C1C[C@H:1](C)/[C:2](=[CH:3]/F)[C@@H]1SC
bonds: broken C1–H4; formed C1–C2, C3–H4
barrier: 248 ± 9 kJ/mol
reaction energy: -200 ± 3 kJ/mol

reactant: CCC[C:2](=[CH2:1])[CH:3](C#[C:4]F)SC
product: CCC[C:2]#[CH:1].CS[CH:3]=C=[CH:4]F
bonds: broken C1–H5, C2–C3; formed C4–H5
barrier: 265 ± 3 kJ/mol
reaction energy: 84 ± 3 kJ/mol